Isomers by computed energy, kcal/mol (gas phase, no zero-point energy; best shapes found; from a machine-learned potential, ±0.6 kcal/mol)

| isomer | energy |
|---|---|
| C[C@@H]1C[Si@]23S[C@H]2[C@H]13 | 0.0 |
| C[C@@]12C[Si@@H]1[C@@H]2C=S | 4.8 |
| C=C(C)/[SiH]=C\C=S | 5.9 |
| C[C-]1C=C[SH+][SiH]=C1 | 9.2 |
| C=[SiH]/C(C)=C\C=S | 12.2 |
| C[C@@]12C[Si@@H]1/C2=C\S | 13.5 |

| isomer | energy |
|---|---|
| CC1=C(C)C(C)CC(S)=N1 | 0.0 |
| CC1=NC(=S)C[C@@H](C)[C@H]1C | 0.9 |
| CC1=NC(S)=C[C@@H](C)[C@H]1C | 5.0 |
| C[C@@H]1[C@H](C)[C@@H]2SC2=N[C@@H]1C | 28.4 |

| isomer | energy |
|---|---|
| O=CC=C=CC(Cl)N=C=P | 0.0 |
| O=CC#C/C=C(P)\N=C\Cl | 1.7 |
| O=CC#C[C@@H]1C(P)=N[C@@H]1Cl | 11.2 |

| isomer | energy |
|---|---|
| COC(C(=N)O)C(=S)NN | 0.0 |
| NN[C@]1(S)CO[C@H]1C(N)=O | 6.1 |
| NNC(=S)CO/C=C(\N)O | 10.6 |
| N=C(O)[C@@H]1OC[C@@]1(S)NN | 19.3 |

| isomer | energy |
|---|---|
| CN1[SiH2]C[C@@H]2CCC[C@H]21 | 0.0 |
| C/N=C1\CCCC1C[SiH3] | 20.6 |
| CNC1=C(C[SiH3])CCC1 | 23.5 |
| C=CC/C(=C\C[SiH3])NC | 41.7 |

| isomer | energy |
|---|---|
| C=CC1=CNC(C)O1 | 0.0 |
| C/C=N/C1CCC1=O | 0.2 |
| C[C@@H]1N[C@@H]2CC=C2O1 | 24.5 |
| C/C=[NH+]/[CH-]CC=C=O | 36.3 |